Computed reactions, easiest found (gas phase, no zero-point energy; relative to the pair in contact; products in contact)

From C=CC#N.[N-]=[N+]=[N-]

| product | barrier (kcal/mol) | reaction energy (kcal/mol) |
|---|---|---|
| N#CC1CN=N[N-]1 | 19 ± 1 | 0 ± 1 |
| C=Cc1nn[n-]n1 | 31 ± 1 | -20 ± 1 |
| N#CC1C[N-]1.N#N | 45 ± 1 | -8 ± 1 |
| C#C.[C-]#N.[N-]=[N+]=N | 68 ± 1 | 38 ± 1 |
| C=CN=[N+]=[N-].[C-]#N | 70 ± 1 | 24 ± 1 |

From N#C/C=C\[N+](=O)[O-].[BH4-]

| product | barrier (kcal/mol) | reaction energy (kcal/mol) |
|---|---|---|
| B.N#CCC=[N+]([O-])[O-] | 12 ± 1 | 1 ± 1 |
| N#C/C=C\N=O.[BH3-]O | 32 ± 2 | -10 ± 1 |
| [BH3-]/[NH+]=c1\ccn([O-])o1 | 36 ± 1 | -39 ± 1 |

From CC#C/C=C/C#N.[BH4-]

| product | barrier (kcal/mol) | reaction energy (kcal/mol) |
|---|---|---|
| B.C/C=[C-]/C=C/C#N | 12 ± 1 | 6 ± 1 |
| B.C/[C-]=C/C=C/C#N | 15 ± 1 | 14 ± 1 |
| CC#C[C@@H]1[BH2-][C@H]1C#N.[H][H] | 50 ± 1 | -14 ± 1 |

From CC(=O)O/C=C\C#N.[BH4-]

| product | barrier (kcal/mol) | reaction energy (kcal/mol) |
|---|---|---|
| B.CC(=O)OC[CH-]C#N | 15 ± 1 | 14 ± 1 |

From N#C/C=C\C1CC1.[Br-]

| product | barrier (kcal/mol) | reaction energy (kcal/mol) |
|---|---|---|
| N#C[CH-]/C=C/CCBr | 30 ± 1 | 25 ± 1 |
| N#C[CH-]/C=C\CCBr | 55 ± 2 | 25 ± 1 |
| [CH2-]C(/C=C\C#N)CBr | 76 ± 2 | 61 ± 1 |
| Br/C=C/C1CC1.[C-]#N | 83 ± 1 | 51 ± 1 |

From N#C/C=C/Cl.[Br-]

| product | barrier (kcal/mol) | reaction energy (kcal/mol) |
|---|---|---|
| N#C/C=C/Br.[Cl-] | 23 ± 1 | 7 ± 1 |
| N=C=C=CCl.[Br-] | 45 ± 1 | 33 ± 1 |
| C#CC#N.Cl.[Br-] | 47 ± 1 | 12 ± 1 |
| Cl/C=C\Br.[C-]#N | 74 ± 1 | 41 ± 1 |
| C#C.N#CBr.[Cl-] | 88 ± 1 | 41 ± 1 |